Easiest reactions found, calculated (electronic energies, gas phase; relative to separate molecules)

reaction, barrier, reaction energy (eV)
CC1=CSSC1.CN(S)P(C)C>>CN(SC1(C)CSSC1)P(C)C  1.55 ± 0.04  -0.98 ± 0.04
CC1=CSSC1.CN(S)P(C)C>>C[C@@H]1CSS[C@H]1SN(C)P(C)C  1.86 ± 0.10  -1.00 ± 0.04